Calculated reactions, lowest barriers found (electronic energies, gas phase; products apart)

**CSC(O)C(=C=C=O)C=N**
* C=S.N=C/C(C=C=O)=C/O, activation energy 135 ± 3 kJ/mol   energy change 31 ± 3 kJ/mol
* CS.N=CC(=C=C=O)C=O, activation energy 213 ± 3 kJ/mol   energy change 69 ± 3 kJ/mol
* C#N.CSC(O)C#CC=O, activation energy 217 ± 3 kJ/mol   energy change 75 ± 3 kJ/mol
* CSC=O.N=CC#CC=O, activation energy 226 ± 3 kJ/mol   energy change 62 ± 3 kJ/mol
* CSC1OC(O)=C=C1C=N, activation energy 281 ± 3 kJ/mol   energy change 79 ± 3 kJ/mol
* CSC(O)C1=C=C(O)N=C1, activation energy 304 ± 3 kJ/mol   energy change 155 ± 9 kJ/mol